Calculated reactions (gas phase, electronic energies; closed-shell steps only; machine-learned potential)

Reactions of N=C1CNC1
- C=C=N.C=N: barrier 2.51 ± 0.09 eV  (retro-[2+2] cycloaddition)
- NC12CN1C2: barrier 3.26 ± 0.02 eV
- CNCC#N: barrier 3.64 ± 0.02 eV
- NC1=CNC1: barrier 3.73 ± 0.02 eV  ([1,3] hydrogen shift)

Reactions of CC/C(C)=C(/F)C(C)F
- C/C=C(C)\C(F)=C\C.F: barrier 2.59 ± 0.03 eV  (loss of hydrogen fluoride)
- C.C=C(C)/C(F)=C(\C)F: barrier 3.64 ± 0.09 eV  (loss of methane)
- CC1=C(F)[C@H](C)[C@@H]1C.F: barrier 3.87 ± 0.03 eV  (loss of hydrogen fluoride)

Reactions of N#COC(=O)F
- O=C=NC(=O)F: barrier 2.39 ± 0.02 eV  ([1,3] shift of a group)
- N#CF.O=C=O: barrier 2.78 ± 0.02 eV  (loss of carbon dioxide)
- O=C=O.[C-]#[N+]F: barrier 4.37 ± 0.02 eV  (loss of carbon dioxide)

Reactions of C=C(S)O/C(C)=N\CC
- C=C=S.CCNC(C)=O: barrier 1.42 ± 0.03 eV
- C=C=S.CC/N=C(/C)O: barrier 1.86 ± 0.03 eV
- C=C=NCC.CC(=O)S: barrier 1.92 ± 0.03 eV
- CC/N=C(/C)OC(C)=S: barrier 2.05 ± 0.03 eV  ([1,3] hydrogen shift)
- C/C=N\C(C)=O.C=CS: barrier 2.59 ± 0.03 eV
- C=C(S)OC(=C)NCC: barrier 2.92 ± 0.03 eV  ([1,3] hydrogen shift)